Computed reactions, easiest found (electronic energies, gas phase; reactants and products apart; closed-shell steps only)

Start: C=C(C)C(PCC)C(=O)CO

| product | barrier (kcal/mol) | reaction energy (kcal/mol) |
|---|---|---|
| CCPC1C(=O)COC1(C)C | 53.3 ± 0.8 | -12.0 ± 0.8 |
| C=C(C)/C=P\CC.O=CCO | 71.2 ± 0.8 | +28.6 ± 0.8 |
| C=C1CO[C@@H](CO)[C@H]1PCC | 82.8 ± 2.1 | +8.6 ± 0.8 |
| C=C(C)C(C=O)PCC.C=O | 107.0 ± 0.8 | +27.0 ± 0.8 |

---

Start: O=CC1CCSC1

| product | barrier (kcal/mol) | reaction energy (kcal/mol) |
|---|---|---|
| C=CCCSC=O | 66.5 ± 0.5 | +12.2 ± 0.5 |
| C=C(C=O)CCS | 66.9 ± 0.5 | +14.0 ± 0.5 |
| O/C=C1/CCSC1 | 75.5 ± 0.6 | +8.0 ± 0.5 |
| C1=CSCC1.[CH]O | 88.7 ± 0.5 | +86.4 ± 0.5 |

---

Start: C/C=C\N=C/N.FCC1C=CC1

| product | barrier (kcal/mol) | reaction energy (kcal/mol) |
|---|---|---|
| C=C[C@@H](/N=C\N)[C@H]1C[C@H](CF)C1 | 37.4 ± 0.9 | -26.1 ± 0.8 |
| C/C=C\N[C@@H](N)[C@@H]1C=C(CF)C1 | 42.5 ± 0.8 | -12.8 ± 0.8 |
| C/C=C\N(C=N)[C@@H]1CC[C@H]1CF | 45.8 ± 0.9 | -22.1 ± 0.8 |
| C/C=C\N(CN)[C@@H]1C=C[C@H]1CF | 57.0 ± 0.8 | -3.2 ± 0.8 |

---

Start: CS/C=C(\C)S.OC(O)CC=S

| product | barrier (kcal/mol) | reaction energy (kcal/mol) |
|---|---|---|
| CSC(SCCC(O)O)C(C)=S | 14.0 ± 0.8 | -23.9 ± 0.8 |
| CS[C@@H](C(C)=S)[C@@H](S)CC(O)O | 18.5 ± 0.9 | -24.5 ± 0.8 |
| C=C(S)[C@@H](SC)[C@H](S)CC(O)O | 20.8 ± 0.8 | -19.3 ± 0.8 |
| CS/C=C(\C)SC(S)CC(O)O | 21.6 ± 0.9 | -22.5 ± 0.8 |
| CSCC(C)(S)S/C=C/C(O)O | 30.8 ± 0.9 | -17.8 ± 0.8 |

---

Start: FC1=NSCCC12CN2

| product | barrier (kcal/mol) | reaction energy (kcal/mol) |
|---|---|---|
| [CH2-]/[NH+]=C1\CCSN=C1F | 46.0 ± 0.6 | +9.8 ± 0.7 |
| N=CC1CCSN=C1F | 57.3 ± 2.1 | -11.7 ± 0.6 |
| FC1=NSCCC12[CH-][NH2+]2 | 66.4 ± 0.6 | +51.0 ± 0.6 |
| NCC1=CCSN=C1F | 68.5 ± 0.6 | -9.6 ± 0.6 |
| C=CC1(/C(F)=N\S)CN1 | 70.5 ± 2.1 | +26.1 ± 0.6 |
| C1CC23CN2C3=NS1.F | 86.4 ± 0.7 | +50.8 ± 0.7 |
| F/C([N-][S+]1CC1)=C1\CN1 | 91.2 ± 2.1 | +75.2 ± 0.7 |

---

Start: CC1=C(CF)OC1O

| product | barrier (kcal/mol) | reaction energy (kcal/mol) |
|---|---|---|
| C/C(=C\O)C(=O)CF | 15.3 ± 0.6 | -24.1 ± 0.6 |
| C/C(=C/O)C(=O)CF | 25.6 ± 0.6 | -29.3 ± 0.6 |
| CC#CCF.O=CO | 65.1 ± 0.6 | +1.0 ± 0.6 |

---

Start: C/C=C(\C)OOC(C)S

| product | barrier (kcal/mol) | reaction energy (kcal/mol) |
|---|---|---|
| CC(=O)S.CCC(C)=O | 10.9 ± 0.6 | -72.8 ± 0.6 |

---

Start: CNC#CO.N[C@@H](F)[C@H]1NO1

| product | barrier (kcal/mol) | reaction energy (kcal/mol) |
|---|---|---|
| CN[C@@H]([C]O)N[C@@H](F)[C@H]1NO1 | 54.0 ± 0.8 | -5.1 ± 0.8 |